Computed reactions, easiest found (gas phase, no zero-point energy; reactants and products apart; closed-shell steps only; machine-learned potential)

reaction, barrier, reaction energy (kJ/mol)
C=CCCF.C[SiH2]C(O)=S -> C[SiH2]C(=O)SC(C)CCF | 117 ± 3 | -111 ± 3
C=CCCF.C[SiH2]C(O)=S -> C[SiH2]C(=O)SCCCCF | 125 ± 3 | -109 ± 3
C=CCCF.C[SiH2]C(O)=S -> C[SiH2]C(O)(S)C/C=C/CF | 126 ± 3 | -32 ± 3
C=CCCF.C[SiH2]C(O)=S -> C[SiH2]C(O)SC/C=C\CF | 130 ± 3 | -14 ± 3
C=CCCF.C[SiH2]C(O)=S -> C[SiH2]C(O)(S)C/C=C\CF | 135 ± 3 | -29 ± 3
C=CCCF.C[SiH2]C(O)=S -> C/[SiH]=C(/O)SCCCCF | 162 ± 3 | 48 ± 3
C=CCCF.C[SiH2]C(O)=S -> C[SiH2]C(O)(S)/C=C\CCF | 223 ± 9 | -26 ± 3
C=CCCF.C[SiH2]C(O)=S -> C[C@@H](CCF)[Si@H](C)C(O)=S | 262 ± 3 | -132 ± 3
CCC(Cl)(OC)C(C)C -> C/C=C(\OC)C(C)C.Cl | 140 ± 3 | 93 ± 3
CCC(Cl)(OC)C(C)C -> CCC(OC)=C(C)C.Cl | 145 ± 3 | 92 ± 3
CCC(Cl)(OC)C(C)C -> C.C=C.CC(C)C(=O)Cl | 385 ± 3 | 83 ± 3
O=C=NC1=C2NC12O -> O=C=NC#CN[C]O | 129 ± 2 | -31 ± 2
O=C=NC1=C2NC12O -> O=C=NC1=[C-][NH2+]C1=O | 167 ± 3 | -73 ± 2
O=C=NC1=C2NC12O -> O=C=NC1=C(O)N=C1 | 212 ± 2 | -67 ± 2
O=C=NC1=C2NC12O -> O=C=NC1=CNC1=O | 223 ± 2 | -238 ± 2
CC1CCC(=O)C1=C=S -> CC1CCC2=C1C(=S)O2 | 179 ± 3 | 174 ± 3
CC1CCC(=O)C1=C=S -> C=CCCC(=O)C#CS | 240 ± 3 | 165 ± 3
CC1CCC(=O)C1=C=S -> CC1CC=C(O)C1=C=S | 318 ± 3 | 58 ± 3
CC1CCC(=O)C1=C=S -> CC(C=C=S)CC=C=O | 319 ± 3 | 118 ± 3
CC1CCC(=O)C1=C=S -> O=C1CCC2C[SH+][C-]=C12 | 319 ± 9 | 235 ± 3
CC1CCC(=O)C1=C=S -> O=C1CC[C@@H]2C[C@H]3S[C@@]123 | 370 ± 9 | 54 ± 3
C=C(C(=O)O)C(O)=C=S -> O=C(O)C1=C(O)C(=S)C1 | 103 ± 3 | -48 ± 3
C=C(C(=O)O)C(O)=C=S -> C=C1C(=O)OC(S)=C1O | 154 ± 3 | -57 ± 3
C=C(C(=O)O)C(O)=C=S -> C=C1C(=O)OC1(O)C=S | 167 ± 9 | 8 ± 3
C=C(C(=O)O)C(O)=C=S -> C/C(C(=O)O)=C(\[O-])C#[S+] | 192 ± 3 | 62 ± 3
C=C(C(=O)O)C(O)=C=S -> OC1=C2CC2(O)OC1=S | 212 ± 3 | 175 ± 3
C=C(C(=O)O)C(O)=C=S -> C=C1C(=O)C(=S)C1(O)O | 229 ± 3 | 78 ± 3
C=C(C(=O)O)C(O)=C=S -> C=CC(O)=C=S.O=C=O | 305 ± 3 | -18 ± 3
C=C(C(=O)O)C(O)=C=S -> C=CC(=O)O.O=C=C=S | 453 ± 9 | 140 ± 9
O=C=NOC(F)C[SiH3] -> C=CON=C=O.F[SiH3] | 129 ± 2 | -47 ± 2
O=C=NOC(F)C[SiH3] -> O=CN1OC(F)C[SiH2]1 | 154 ± 2 | -150 ± 2
O=C=NOC(F)C[SiH3] -> N#CO.O=C(F)C[SiH3] | 177 ± 3 | -136 ± 2
C=C(ON)C(Cl)CO -> C/C(=C\Cl)ON.C=O | 186 ± 2 | 84 ± 2
C=C(ON)C(Cl)CO -> C=C(/C=C\O)ON.Cl | 250 ± 2 | 36 ± 2
C=C(ON)C(Cl)CO -> C=C(Cl)C(=C)ON.O | 306 ± 2 | 45 ± 2
C=C(ON)C(Cl)CO -> C[C@@]1([C@@H](Cl)CO)NO1 | 307 ± 2 | -9 ± 2
C/C(Cl)=C(\C)P(S)C(C)O -> C/C(=P\S)C(C)Cl.CC=O | 176 ± 3 | 52 ± 3
C/C(Cl)=C(\C)P(S)C(C)O -> C/C=C(\C)Cl.CC(O)P=S | 190 ± 3 | 74 ± 3
C/C(Cl)=C(\C)P(S)C(C)O -> C/C(=P/S)C(C)Cl.CC=O | 199 ± 3 | 57 ± 3
C/C(Cl)=C(\C)P(S)C(C)O -> C[C@H](Cl)[C@]1(C)SP1[C@@H](C)O | 242 ± 3 | -31 ± 3
C/C(Cl)=C(\C)P(S)C(C)O -> C[C@@H](O)P1S[C@]1(C)[C@@H](C)Cl | 249 ± 3 | -29 ± 3
C/C(Cl)=C(\C)P(S)C(C)O -> C[C@@H]1O[C@@](C)([C@H](C)Cl)P1S | 300 ± 3 | 9 ± 3
C/C(Cl)=C(\C)P(S)C(C)O -> C=CP(S)/C(C)=C(/C)Cl.O | 316 ± 3 | 59 ± 3